Computed reactant, transition state and product (gas phase, no zero-point energy; ±3 kJ/mol)

O=C(O)C(=O)CF → O=C1OC1(O)CF

Start (Å)
C 0.052 1.314 0.559
C -0.312 0.127 -0.302
O -1.030 0.198 -1.271
C 0.256 -1.238 0.110
O 0.808 -1.413 1.156
O 0.028 -2.190 -0.792
F 1.421 1.466 0.514
H -0.249 1.141 1.591
H -0.421 2.205 0.154
H -0.483 -1.788 -1.510

Saddle point (Å), 153 kJ/mol above the start
C 0.149 1.247 0.441
C -0.173 -0.056 -0.200
O -1.319 -0.125 -0.770
C 0.543 -1.378 -0.047
O 0.746 -1.446 1.177
O 0.551 -2.133 -1.012
F 1.487 1.348 0.667
H -0.395 1.320 1.385
H -0.171 2.050 -0.223
H -1.346 -1.005 -1.207

Product (Å), +108 kJ/mol from the start
C 0.247 1.170 0.387
C -0.244 -0.180 -0.037
O -1.566 -0.133 -0.316
C 0.627 -1.290 -0.376
O 0.213 -1.310 0.892
O 1.265 -1.962 -1.114
F 1.596 1.120 0.621
H -0.266 1.467 1.300
H 0.044 1.889 -0.405
H -1.845 -0.947 -0.746

Bond lengths, start to saddle to product (Å; atoms in order): O6–H10 0.97, 2.22, 3.29; C2–O5 2.40, 2.16, 1.53; O3–H10 2.07, 0.98, 0.96


O=C(O)C(=O)Cc1ccncc1 → O=C1CC2(C=CN=CC2)OC1=O

Start (Å)
C 1.028 0.377 -1.124
C 1.490 -1.060 -1.047
O 2.632 -1.390 -0.872
C 0.417 -2.160 -1.157
O 0.537 -3.259 -0.705
O -0.661 -1.725 -1.837
C 0.169 0.710 0.072
C 0.680 0.593 1.362
C -0.137 0.904 2.440
N -1.402 1.316 2.320
C -1.884 1.421 1.079
C -1.150 1.126 -0.063
H 0.460 0.528 -2.041
H 1.920 0.998 -1.144
H -1.285 -2.463 -1.870
H 1.699 0.266 1.528
H 0.242 0.818 3.451
H -2.910 1.755 0.995
H -1.603 1.220 -1.040

Saddle point (Å), 254 kJ/mol above the start
C 1.281 0.484 -1.026
C 1.447 -1.020 -1.610
O 2.448 -1.344 -2.154
C 0.159 -1.781 -1.245
O 0.154 -2.043 -0.029
O -0.738 -1.765 -2.094
C 0.331 0.498 0.074
C 0.738 0.465 1.413
C -0.205 0.484 2.406
N -1.572 0.502 2.214
C -1.982 0.540 0.991
C -1.114 0.559 -0.202
H 0.933 1.049 -1.890
H 2.280 0.791 -0.733
H -1.394 -0.308 -0.856
H 1.788 0.422 1.662
H 0.101 0.483 3.443
H -3.054 0.547 0.830
H -1.359 1.411 -0.848

Product (Å), +106 kJ/mol from the start
C 1.217 0.355 -1.050
C 1.380 -0.910 -1.850
O 2.052 -1.095 -2.824
C 0.504 -1.981 -1.187
O -0.124 -1.417 -0.139
O 0.384 -3.121 -1.514
C 0.163 0.019 0.012
C 0.628 0.225 1.418
C -0.259 0.489 2.385
N -1.656 0.542 2.189
C -2.060 0.646 0.981
C -1.141 0.766 -0.201
H 0.912 1.172 -1.702
H 2.174 0.622 -0.603
H -1.629 0.426 -1.113
H 1.678 0.105 1.649
H 0.053 0.628 3.409
H -3.131 0.678 0.814
H -0.905 1.829 -0.329

Bond lengths, start to saddle to product (Å; atoms in order): O6–H15 0.97, 2.02, 4.10; O5–C7 4.06, 2.55, 1.47; C12–H15 4.02, 1.12, 1.09